Calculated start, saddle point and product (electronic energies, gas phase; from a machine-learned potential, ±0.7 kcal/mol)

C[C@]12C=CN1OCC[C@H]2O → C/C1=C/C=N/OCCC1O (ring opening)

21
reactant, positions in Å
C 1.505 -1.588 0.093
C 0.221 -0.801 -0.018
C -1.051 -1.559 -0.358
C -1.220 -0.822 -1.474
N 0.047 -0.200 -1.418
O 0.169 1.185 -1.655
C -0.290 1.982 -0.561
C 0.481 1.617 0.684
C 0.072 0.221 1.132
O -1.246 0.305 1.656
H 1.482 -2.215 0.985
H 2.359 -0.914 0.171
H 1.638 -2.215 -0.786
H -1.477 -2.479 0.010
H -1.921 -0.757 -2.293
H -1.364 1.846 -0.410
H -0.103 3.006 -0.877
H 0.257 2.310 1.496
H 1.551 1.664 0.469
H 0.720 -0.114 1.945
H -1.818 -0.225 1.095

21
transition state, 21.3 kcal/mol above the reactant
C 1.481 -1.818 0.501
C 0.265 -1.024 0.147
C -0.834 -1.597 -0.549
C -1.140 -0.611 -1.482
N 0.027 0.052 -1.621
O -0.119 1.435 -1.894
C -0.390 2.089 -0.649
C 0.488 1.575 0.477
C 0.057 0.217 1.040
O -1.289 0.340 1.472
H 1.396 -2.198 1.522
H 2.361 -1.172 0.475
H 1.635 -2.648 -0.183
H -1.095 -2.644 -0.567
H -2.037 -0.339 -2.022
H -1.443 1.973 -0.380
H -0.184 3.139 -0.842
H 0.422 2.287 1.302
H 1.528 1.535 0.149
H 0.669 0.025 1.928
H -1.788 -0.371 1.059

21
product, 2.0 kcal/mol relative to the reactant
C 0.971 -2.193 1.081
C 0.335 -1.154 0.201
C -0.233 -1.489 -0.969
C -0.791 -0.357 -1.716
N 0.102 0.470 -2.106
O -0.424 1.793 -2.172
C -0.549 2.180 -0.790
C 0.504 1.575 0.153
C 0.219 0.231 0.859
O -1.101 0.369 1.403
H 0.499 -2.225 2.066
H 2.022 -1.950 1.245
H 0.909 -3.183 0.636
H -0.286 -2.516 -1.306
H -1.844 -0.089 -1.670
H -1.547 1.935 -0.422
H -0.438 3.263 -0.801
H 0.583 2.285 0.980
H 1.475 1.538 -0.335
H 0.933 0.206 1.690
H -1.328 -0.444 1.860

Bond lengths, start to saddle to product (Å; atoms in order): C2-N5 1.53, 2.08, 2.83


CC1(S)C=CCO1 → Cc1ccco1.S (loss of hydrogen sulfide)

15
reactant, positions in Å
C 0.325 -0.121 -1.829
C 0.286 0.238 -0.359
S 1.512 1.564 0.031
C 0.590 -0.884 0.597
C -0.334 -0.904 1.552
C -1.334 0.182 1.293
O -1.030 0.630 -0.026
H 0.040 0.740 -2.430
H -0.381 -0.929 -2.018
H 1.327 -0.434 -2.116
H 1.157 2.373 -0.976
H 1.466 -1.507 0.510
H -0.367 -1.562 2.406
H -2.367 -0.161 1.303
H -1.229 1.003 2.011

15
transition state, 35.6 kcal/mol above the reactant
C 0.533 -0.169 -1.966
C 0.013 -0.299 -0.588
S 1.115 1.836 0.644
C 0.437 -1.154 0.459
C -0.451 -0.976 1.485
C -1.287 0.125 1.090
O -1.186 0.195 -0.320
H 0.213 0.775 -2.395
H 0.163 -0.991 -2.580
H 1.618 -0.202 -1.948
H 0.325 2.891 0.401
H 1.326 -1.759 0.438
H -0.400 -1.392 2.477
H -2.291 0.297 1.447
H -0.471 1.048 1.304

15
product, -3.3 kcal/mol relative to the reactant
C 0.488 -0.389 -2.007
C -0.038 -0.578 -0.636
S 1.160 2.436 0.698
C 0.453 -1.175 0.479
C -0.527 -0.988 1.509
C -1.539 -0.294 0.937
O -1.260 -0.036 -0.372
H 0.619 0.671 -2.222
H -0.193 -0.807 -2.748
H 1.451 -0.883 -2.098
H 0.435 3.550 0.843
H 1.398 -1.682 0.558
H -0.485 -1.330 2.528
H -2.484 0.068 1.296
H 0.184 1.662 1.186

Bond lengths, start to saddle to product (Å; atoms in order): C2-S3 1.85, 2.70, 3.51; C6-H15 1.10, 1.25, 2.62; S3-H15 3.43, 1.89, 1.34


CC(=O)c1ccc(C(N)=O)cc1 → CC(=O)c1ccc(C(=N)O)cc1 ([1,3] hydrogen shift)

21
reactant, positions in Å
C -0.507 -0.677 0.895
C -1.506 -0.617 -0.072
C -1.325 0.182 -1.203
C -0.152 0.896 -1.370
C 0.857 0.834 -0.405
C 0.670 0.045 0.729
C -2.806 -1.351 0.053
N -2.817 -2.410 0.916
O -3.796 -1.005 -0.559
C 2.105 1.630 -0.625
C 3.225 1.509 0.376
O 2.208 2.352 -1.595
H -0.648 -1.254 1.799
H -2.121 0.227 -1.932
H 0.006 1.516 -2.240
H 1.432 -0.003 1.493
H -3.650 -2.970 0.909
H -1.958 -2.859 1.172
H 4.047 2.138 0.055
H 2.890 1.820 1.366
H 3.559 0.475 0.451

21
transition state, 45.2 kcal/mol above the reactant
C -0.362 -0.799 0.881
C -1.431 -0.690 -0.005
C -1.346 0.175 -1.098
C -0.196 0.916 -1.303
C 0.880 0.810 -0.419
C 0.788 -0.051 0.676
C -2.662 -1.471 0.187
N -2.944 -2.398 1.063
O -3.703 -1.323 -0.558
C 2.104 1.634 -0.683
C 3.254 1.546 0.286
O 2.156 2.355 -1.657
H -0.426 -1.461 1.733
H -2.189 0.246 -1.770
H -0.105 1.588 -2.144
H 1.610 -0.141 1.372
H -4.016 -2.267 0.311
H -2.314 -2.757 1.762
H 4.046 2.205 -0.054
H 2.935 1.838 1.287
H 3.629 0.523 0.344

21
product, 11.2 kcal/mol relative to the reactant
C -0.351 -0.834 0.929
C -1.433 -0.742 0.053
C -1.350 0.118 -1.043
C -0.204 0.868 -1.259
C 0.877 0.775 -0.384
C 0.793 -0.081 0.714
C -2.659 -1.549 0.278
N -2.872 -2.450 1.145
O -3.644 -1.237 -0.592
C 2.093 1.604 -0.658
C 3.251 1.524 0.303
O 2.138 2.323 -1.635
H -0.397 -1.486 1.791
H -2.186 0.194 -1.721
H -0.127 1.536 -2.104
H 1.617 -0.166 1.408
H -4.380 -1.818 -0.368
H -2.063 -2.605 1.732
H 4.038 2.186 -0.043
H 2.936 1.818 1.305
H 3.630 0.504 0.363

Changing bonds at start, saddle and product (Å; atoms numbered as listed): N8-H17 1.00, 1.32, 2.23; O9-H17 2.46, 1.32, 0.96